Calculated reaction path (gas phase, no zero-point energy; from a machine-learned potential, ±0.8 kcal/mol)

C=NCOC(CC)(OC)ON → C=NCO/C(=C/C)OC.NO

Reactant (Å):
C 0.51 3.16 -1.38
N 0.55 2.18 -2.19
C 0.21 0.87 -1.73
O -0.16 0.86 -0.36
C -0.22 -0.35 0.35
C -0.42 -1.58 -0.52
C -0.58 -2.85 0.30
O -1.27 -0.29 1.24
C -1.33 0.90 2.03
O 0.94 -0.46 1.16
N 2.11 -0.40 0.32
H 0.23 3.05 -0.33
H 0.78 4.14 -1.75
H -0.62 0.51 -2.35
H 1.08 0.24 -1.89
H -1.31 -1.41 -1.13
H 0.43 -1.67 -1.19
H -0.69 -3.71 -0.36
H -1.46 -2.80 0.94
H 0.29 -3.01 0.94
H -0.38 1.07 2.54
H -1.57 1.76 1.41
H -2.12 0.73 2.75
H 2.70 -1.12 0.71
H 2.54 0.48 0.56

Transition state (Å), 58.0 kcal/mol above it:
C 0.41 3.08 -1.25
N 0.25 2.17 -2.12
C -0.12 0.85 -1.73
O -0.57 0.80 -0.34
C -0.74 -0.35 0.22
C -0.55 -1.63 -0.41
C -1.20 -2.82 0.27
O -1.13 -0.32 1.46
C -0.72 0.82 2.24
O 1.56 -0.73 0.82
N 2.36 -0.06 -0.18
H 0.25 2.92 -0.18
H 0.72 4.06 -1.59
H -0.94 0.51 -2.36
H 0.76 0.22 -1.80
H -0.68 -1.59 -1.49
H 0.60 -1.55 -0.08
H -0.88 -3.73 -0.23
H -2.29 -2.78 0.24
H -0.89 -2.88 1.31
H 0.37 0.85 2.18
H -1.18 1.72 1.86
H -1.06 0.60 3.24
H 3.19 -0.64 -0.29
H 2.72 0.77 0.28

Product (Å), at 17.0 kcal/mol:
C 0.11 3.21 -1.29
N 0.13 2.24 -2.10
C -0.25 0.93 -1.66
O -0.67 0.92 -0.30
C -0.96 -0.29 0.23
C -0.96 -1.47 -0.40
C -1.29 -2.77 0.28
O -1.29 -0.19 1.53
C -0.55 0.76 2.30
O 2.06 -1.14 0.70
N 2.62 -0.42 -0.40
H -0.19 3.12 -0.25
H 0.42 4.18 -1.66
H -1.07 0.59 -2.30
H 0.61 0.27 -1.78
H -0.79 -1.48 -1.47
H 1.16 -1.33 0.39
H -0.55 -3.53 0.03
H -2.26 -3.14 -0.05
H -1.32 -2.64 1.35
H 0.52 0.59 2.18
H -0.80 1.78 2.01
H -0.83 0.58 3.33
H 3.45 -0.94 -0.64
H 2.95 0.45 0.02

Changing bonds at start, saddle and product (Å; atoms numbered as listed): C5–O10 1.43, 2.40, 3.17; C6–H17 1.09, 1.20, 2.27; O10–H17 2.69, 1.55, 0.97